Isomers by computed energy, kcal/mol (gas phase, no zero-point energy; best shapes found)

| isomer | energy |
|---|---|
| C#CCC(=O)C(=O)c1ccc(C(F)(F)F)cc1 | 0.0 |
| C=C=COC(=C=O)c1ccc(C(F)(F)F)cc1 | 29.7 ± 1.2 |
| C#C/C=C1/OC1(O)c1ccc(C(F)(F)F)cc1 | 31.2 ± 1.2 |
| O=C1CC2=C[C@@H]3C=C(C(F)(F)F)[C@H]2C=C3C1=O | 57.7 ± 1.2 |

| isomer | energy |
|---|---|
| C=C1N=CC(Cl)=N1 | 0.0 |
| C#C/N=C\C(=N)Cl | 44.2 ± 0.5 |
| C=C1[N+]#CC(Cl)[N-]1 | 76.9 ± 2.1 |

| isomer | energy |
|---|---|
| C=C(/C=C/C=C=C=O)OC | 0.0 |
| C=C(OC)C1C=CC1=C=O | 5.3 ± 0.4 |
| C=C(OC)C1=C[C@@H]2C(=O)[C@H]12 | 22.3 ± 0.5 |
| C=C(OC)C1=C(C=O)C=C1 | 25.9 ± 0.4 |
| CO[C@@]12CC(=O)C3=C[C@@H]1[C@H]32 | 30.1 ± 0.4 |
| CO[C@@]12C[C@H]3C=C(C1=O)[C@H]32 | 37.4 ± 0.4 |

| isomer | energy |
|---|---|
| C=C(Br)C(=O)OC(F)(F)F | 0.0 |
| O=C/C(Br)=C/OC(F)(F)F | 13.3 ± 0.7 |
| O=C=C(Br)COC(F)(F)F | 18.5 ± 0.7 |